Calculated reactions (gas phase, no zero-point energy; ±0.5 kcal/mol)

{"reactant": "CC1(Br)C=C1N", "reactions_kcal_mol": [{"product": "CC1=CC1=[NH2+].[Br-]", "barrier": 8.4, "type": "dissociation"}]}